Calculated reactions, lowest barriers found (gas phase, no zero-point energy; relative to the pair in contact; products in contact; closed-shell steps only; from a machine-learned potential)

From CC#[O+].COC#N

| product | barrier (kcal/mol) | reaction energy (kcal/mol) |
|---|---|---|
| C/[O+]=C(/C)OC#N | 61.6 ± 0.5 | 13.6 ± 0.5 |

From C#CCC#N.C[S-]

| product | barrier (kcal/mol) | reaction energy (kcal/mol) |
|---|---|---|
| C#C[CH-]C#N.CS | 5.7 ± 0.5 | 2.1 ± 0.5 |
| [CH-]=C(CC#N)SC | 9.2 ± 0.5 | 6.4 ± 0.5 |
| CS/C=[C-]\CC#N | 12.4 ± 0.5 | 4.2 ± 0.5 |
| C#CCSC.[C-]#N | 37.4 ± 0.5 | 4.2 ± 0.5 |
| CSC#N.[CH-]=C=C | 39.7 ± 0.5 | 35.1 ± 0.5 |

From N#CCCO.[Br-]

| product | barrier (kcal/mol) | reaction energy (kcal/mol) |
|---|---|---|
| OCCBr.[C-]#N | 58.0 ± 0.4 | 40.6 ± 0.5 |
| Br.C=CO.[C-]#N | 76.2 ± 0.4 | 50.9 ± 0.4 |

From COC(=O)C#N.C[S-]

| product | barrier (kcal/mol) | reaction energy (kcal/mol) |
|---|---|---|
| CSC.N#CC(=O)[O-] | 6.3 ± 0.6 | -39.2 ± 0.6 |

From CC#CC#N.[Br-]

| product | barrier (kcal/mol) | reaction energy (kcal/mol) |
|---|---|---|
| CBr.[C-]#CC#N | 52.2 ± 0.4 | 45.1 ± 0.5 |
| CC#CBr.[C-]#N | 89.9 ± 0.6 | 50.3 ± 0.5 |

From N#Cc1ccc(C#N)cc1.[CH2-]C#N

| product | barrier (kcal/mol) | reaction energy (kcal/mol) |
|---|---|---|
| N#CCC1C=C(C#N)C=C[C-]1C#N | 2.5 ± 0.9 | -18.6 ± 0.9 |

From N#CCC#N.O=[N+]=O

| product | barrier (kcal/mol) | reaction energy (kcal/mol) |
|---|---|---|
| N#CCC#[N+][O-].N#[O+] | 48.4 ± 0.6 | 12.8 ± 0.6 |
| N#CC=C=N[N+](=O)O | 64.1 ± 0.7 | 36.4 ± 0.6 |
| N#C[CH+]C#N.O=[NH+][O-] | 71.5 ± 0.6 | 50.7 ± 0.7 |
| N#CC1C=N[N+](=O)O1 | 79.9 ± 0.6 | 12.2 ± 0.6 |

From CS(=O)(=O)C#N.[Br-]

| product | barrier (kcal/mol) | reaction energy (kcal/mol) |
|---|---|---|
| CBr.N#CS(=O)[O-] | 23.9 ± 0.5 | 6.3 ± 0.7 |
| CS(=O)[O-].N#CBr | 33.0 ± 0.7 | 14.1 ± 0.6 |
| C/N=C(/Br)S(=O)[O-] | 71.0 ± 0.6 | 14.8 ± 0.7 |
| CS(=O)C#N.[O-]Br | 72.8 ± 0.5 | 66.3 ± 0.5 |

From N#Cc1ccco1.[Br-]

| product | barrier (kcal/mol) | reaction energy (kcal/mol) |
|---|---|---|
| N#C/C([O-])=C/C=C/Br | 46.4 ± 0.6 | 23.6 ± 0.6 |
| N#C/C(Br)=C\C=C/[O-] | 53.4 ± 0.6 | 23.2 ± 0.6 |
| N#C/C(Br)=C/C=C\[O-] | 66.2 ± 0.7 | 21.2 ± 0.6 |
| N#C/[C-]=C/C(Br)C=O | 74.3 ± 2.1 | 51.3 ± 0.6 |
| Brc1ccco1.[C-]#N | 74.4 ± 0.6 | 46.7 ± 0.6 |

From C=[NH2+].Cc1ccc(C#N)cc1

| product | barrier (kcal/mol) | reaction energy (kcal/mol) |
|---|---|---|
| Cc1ccc(C#[N+]CN)cc1 | 2.8 ± 0.8 | 1.6 ± 0.8 |

From CC(=O)C#N.[Cl-]

| product | barrier (kcal/mol) | reaction energy (kcal/mol) |
|---|---|---|
| CC(=O)Cl.[C-]#N | 25.4 ± 0.4 | 21.2 ± 0.4 |
| C=C([O-])C(=N)Cl | 58.5 ± 0.4 | 26.2 ± 0.4 |

From CS(=O)(=O)C#N.[BH4-]

| product | barrier (kcal/mol) | reaction energy (kcal/mol) |
|---|---|---|
| CS(=O)[O-].[BH3-][N+]#C | 15.9 ± 0.6 | -32.5 ± 0.5 |
| B.C.N#CS(=O)[O-] | 25.1 ± 0.5 | -12.6 ± 0.5 |